Calculated start, saddle point and product (electronic energies, gas phase; ±2 kJ/mol)

CC(=O)OCCBr → C=CBr.CC(=O)O (loss of acetic acid)

Start (Å)
C 1.251 0.588 -1.916
C 0.243 -0.108 -1.056
O -0.835 -0.506 -1.419
O 0.697 -0.247 0.206
C -0.201 -0.883 1.116
C -1.327 0.021 1.548
Br -0.657 1.636 2.392
H 0.814 0.796 -2.885
H 2.127 -0.047 -2.032
H 1.572 1.510 -1.436
H -0.628 -1.770 0.646
H 0.414 -1.170 1.965
H -1.934 0.337 0.708
H -1.944 -0.478 2.288

Saddle point (Å), 226 kJ/mol above the start
C 1.117 0.538 -2.052
C 0.258 0.015 -0.944
O -0.963 0.371 -0.913
O 0.783 -0.734 -0.075
C -0.147 -0.939 1.544
C -1.276 -0.115 1.591
Br -1.086 1.574 2.472
H 0.529 0.628 -2.960
H 1.975 -0.110 -2.204
H 1.467 1.531 -1.770
H -0.305 -1.996 1.382
H 0.762 -0.676 2.062
H -1.283 0.162 0.229
H -2.241 -0.570 1.764

Product (Å), 56 kJ/mol from the start
C 1.382 0.638 -2.407
C 0.823 0.061 -1.143
O -0.350 0.636 -0.814
O 1.335 -0.804 -0.479
C -0.732 -1.114 2.051
C -1.769 -0.307 2.245
Br -1.570 1.504 2.725
H 0.637 0.589 -3.197
H 2.275 0.093 -2.691
H 1.623 1.687 -2.244
H -0.910 -2.141 1.766
H 0.290 -0.785 2.154
H -0.643 0.229 0.015
H -2.799 -0.606 2.144

Bond lengths, start to saddle to product (Å; atoms in order): O4–C5 1.43, 1.88, 3.28; C6–H13 1.08, 1.39, 2.56; O3–H13 2.54, 1.20, 0.97


CCC1CN1OC → CC/C(C)=N\OC

Start (Å)
C -0.315 -1.054 -2.446
C -0.441 -0.938 -0.932
C -0.560 0.502 -0.515
C 0.633 1.298 -0.148
N -0.363 0.911 0.881
O 0.133 -0.209 1.630
C 0.429 0.272 2.924
H 0.590 -0.562 -2.799
H -0.272 -2.098 -2.751
H -1.163 -0.593 -2.951
H 0.419 -1.390 -0.444
H -1.323 -1.479 -0.585
H -1.394 1.031 -0.961
H 0.684 2.357 -0.350
H 1.572 0.765 -0.092
H -0.459 0.699 3.389
H 0.774 -0.589 3.490
H 1.218 1.028 2.891

Saddle point (Å), 217 kJ/mol above the start
C -0.189 -0.679 -2.368
C -0.018 -0.776 -0.860
C 0.186 0.558 -0.172
C 0.933 1.625 -0.876
N 0.100 0.660 1.196
O -0.010 -0.607 1.743
C -0.303 -0.465 3.124
H 0.708 -0.296 -2.851
H -0.396 -1.664 -2.783
H -1.022 -0.028 -2.634
H 0.846 -1.397 -0.619
H -0.881 -1.266 -0.411
H -0.619 1.352 -0.464
H 0.689 1.796 -1.914
H 1.260 2.471 -0.288
H -1.290 -0.026 3.262
H -0.276 -1.468 3.540
H 0.445 0.164 3.604

Product (Å), -114 kJ/mol from the start
C -0.342 -0.631 -2.354
C -0.182 -0.790 -0.849
C 0.089 0.484 -0.097
C 0.258 1.794 -0.799
N 0.205 0.521 1.179
O 0.049 -0.757 1.734
C 0.172 -0.637 3.141
H 0.560 -0.235 -2.818
H -0.549 -1.600 -2.807
H -1.167 0.032 -2.606
H 0.629 -1.487 -0.625
H -1.073 -1.248 -0.416
H -0.625 2.041 -1.387
H 1.104 1.758 -1.487
H 0.429 2.577 -0.067
H -0.633 -0.027 3.549
H 0.107 -1.648 3.532
H 1.131 -0.195 3.406

Bond lengths, start to saddle to product (Å; atoms in order): C3–H13 1.08, 1.17, 2.14; C4–N5 1.48, 2.43, 2.35; C4–H13 2.20, 1.63, 1.09